Lowest calculated barriers found (gas phase, electronic energies; relative to separate molecules; from a machine-learned potential, ±0.6 kcal/mol)

reaction, barrier, reaction energy (kcal/mol)
C=C=CN(C)C.C=CO >> C=CC(CC=O)N(C)C  16.1  -38.6
C=C=CN(C)C.C=CO >> C/C(=C\N(C)C)CC=O  21.1  -44.6